[1,5] hydrogen shift, calculated (electronic energies, gas phase; closed-shell steps only)

(reaction energy; kJ/mol)
- C=C/N=N\C(=N/C)SOC → C=CN/N=C(\N=C)SOC: -53 ± 3
- CC(=O)Cc1cc(N)[nH]n1 → CC(=O)Cc1cc(N)n[nH]1: -8 ± 3
- CSc1cc[nH]n1 → CSc1ccn[nH]1: 6 ± 2
- [SiH3]c1cc[nH]n1 → [SiH3]c1ccn[nH]1: -5 ± 2
- CC(=O)Nc1cc[nH]n1 → CC(=O)NC1=CCN=N1: 104 ± 3
- O=[N+]([O-])c1cc[nH]n1 → O=[N+]([O-])c1ccn[nH]1: 0 ± 2
- c1cc(C2CCC2)n[nH]1 → C1=C(C2CCC2)N=NC1: 107 ± 3
- CCc1cc(P(C)C)[nH]n1 → CCC1=CC(P(C)C)N=N1: 109 ± 3
- c1cn[nH]c1 → C1=CN=NC1: 114 ± 1
- FCc1cc(CF)[nH]n1 → FCC1=CC(CF)N=N1: 112 ± 3
- OB(O)c1cc[nH]n1 → OB(O)C1=CCN=N1: 116 ± 2
- FC(F)c1cc(C2CO2)[nH]n1 → FC(F)C1=C[C@H]([C@@H]2CO2)N=N1: 133 ± 3
- CC(C)=CC#CCN → CC(C)C=C=C=CN: 35 ± 2
- CB1OC=C(C)CC1=O → C=C1C=[O+][B-](C)=C(O)C1: 185 ± 9
- CS(=O)c1cc[nH]n1 → C[S+](O)[c-]1ccnn1: 114 ± 2